Easiest computed reactions found for O=CC1CO1, by partner (electronic energies, gas phase; relative to separate molecules; from a machine-learned potential, ±0.5 kcal/mol)

| partner | products | barrier (kcal/mol) | reaction energy (kcal/mol) |
|---|---|---|---|
| dimethylamine | CN(C)[C@H](O)[C@H]1CO1 | 19.7 | -17.4 |
| hydrogen chloride | O[C@H](Cl)[C@@H]1CO1 | 25.9 | -10.6 |
| ammonia | N[C@H](O)[C@H]1CO1 | 29.4 | -13.6 |
| methyl azide | CN1N=N[C@H]([C@@H]2CO2)O1 | 31.3 | +12.4 |
| phosphaethene | CPO/C=C1\CO1 | 32.5 | -14.2 |
| methanethiol | CS[C@H](O)[C@H]1CO1 | 34.2 | -15.4 |
| hydrogen fluoride | O[C@H](F)[C@H]1CO1 | 35.5 | -12.9 |
| phosphine | O[C@H](P)[C@@H]1CO1 | 42.6 | -15.2 |
| hydrogen cyanide | N=CO/C=C1\CO1 | 48.7 | +9.7 |